Easiest reactions found, calculated (gas phase, electronic energies; reactants and products apart; closed-shell steps only; from a machine-learned potential)

Start: C=NN=C=C1OCC=C1O

| product | reaction energy (kJ/mol) | barrier (kJ/mol) | kind |
|---|---|---|---|
| C=NC1(C#N)OCC=C1O | -194 ± 3 | 65 ± 9 | [1,3] shift of a group |
| C=N[NH+]=C=C1OCC=C1[O-] | 104 ± 3 | 123 ± 3 | [1,5] hydrogen shift |
| C=NN=C=C1OCCC1=O | -48 ± 3 | 273 ± 3 | [1,3] hydrogen shift |
| C=[N+]=NC#C/C(O)=C\C[O-] | 292 ± 9 | 293 ± 9 | ring opening |

Start: C=C(N)C(C)ON

| product | reaction energy (kJ/mol) | barrier (kJ/mol) | kind |
|---|---|---|---|
| C[C@@H]1ON[C@@]1(C)N | 8 ± 2 | 232 ± 2 |  |
| CC(=N)C(C)ON | -16 ± 2 | 268 ± 2 | [1,3] hydrogen shift |

Start: CNC1(C)CNN=C=C1OC

| product | reaction energy (kJ/mol) | barrier (kJ/mol) | kind |
|---|---|---|---|
| C/N=C(\C)CNNC#COC | 58 ± 3 | 172 ± 3 |  |
| C=N.COC1=C(C)CNN=C1 | -93 ± 3 | 192 ± 4 |  |
| C=O.CNC1(C)C#CNNC1 | 182 ± 3 | 370 ± 4 | loss of formaldehyde |

Start: B/C=C(/O)Cl

| product | reaction energy (kJ/mol) | barrier (kJ/mol) | kind |
|---|---|---|---|
| [OH+]=C=C[BH2-]Cl | 86 ± 2 | 125 ± 1 | [1,3] shift of a group |
| BC=C=O.Cl | -8 ± 2 | 183 ± 2 | loss of hydrogen chloride |
| BCC(=O)Cl | -45 ± 1 | 219 ± 1 | [1,3] hydrogen shift |

Start: C=C(C)C(C)C(C)(C)CC

| product | reaction energy (kJ/mol) | barrier (kJ/mol) | kind |
|---|---|---|---|
| C=C(C)CC.CC=C(C)C | 73 ± 2 | 241 ± 2 |  |
| C.C=C1C[C@@](C)(CC)[C@H]1C | 84 ± 2 | 429 ± 9 | loss of methane |
| C=C(C)C(C)C(=C)C.CC | 75 ± 2 | 461 ± 2 | loss of ethane |

Start: N=C(N)CCS.N=C=CC(S)Br

| product | reaction energy (kJ/mol) | barrier (kJ/mol) | kind |
|---|---|---|---|
| N=C(CCS)NC(=N)CC(S)Br | -152 ± 4 | 143 ± 4 | addition |
| N=C(/C=C(\S)Br)C(N)(N)CCS | -93 ± 4 | 155 ± 4 | addition |
| N=C(N)CCSC(=N)CC(S)Br | -158 ± 4 | 183 ± 4 | addition |
| N#C[C@@H](N[C@H](N)CCS)[C@@H](S)Br | -101 ± 4 | 186 ± 4 | addition |
| N=C[C@@H](NC(=N)CCS)[C@@H](S)Br | -105 ± 4 | 197 ± 4 | addition |

Start: BB1OC(=O)CC1=C

| product | reaction energy (kJ/mol) | barrier (kJ/mol) | kind |
|---|---|---|---|
| C=C(CC#[O+])B1[BH2-]O1 | 233 ± 9 | 259 ± 9 | [1,5] shift of a group |
| BB(O)C(=C)C=C=O | 92 ± 2 | 294 ± 2 |  |
| BB1OC(O)=CC1=C | 77 ± 2 | 323 ± 2 | [1,3] hydrogen shift |

Start: CC/C(C)=C/C(C)(O)CC

| product | reaction energy (kJ/mol) | barrier (kJ/mol) | kind |
|---|---|---|---|
| C=C(C)CC.CCC(C)=O | 32 ± 2 | 330 ± 2 |  |
| CCC(C)=C=C(C)CC.O | 88 ± 2 | 331 ± 2 | loss of water |
| CC.CC/C(C)=C/C(C)=O | 25 ± 2 | 354 ± 2 | loss of ethane |
| C.CCC(=O)/C=C(\C)CC | 14 ± 2 | 355 ± 2 | loss of methane |
| CC.CCC(C)=C=C(C)O | 127 ± 2 | 487 ± 2 | loss of ethane |

Start: O=C1NC=CO/C1=C\F

| product | reaction energy (kJ/mol) | barrier (kJ/mol) | kind |
|---|---|---|---|
| OC1=NC=CO/C1=C\F | 36 ± 3 | 189 ± 3 | [1,3] hydrogen shift |

Start: C=C[C@@H](C)C[C@H](C)F

| product | reaction energy (kJ/mol) | barrier (kJ/mol) | kind |
|---|---|---|---|
| C=CC(C)/C=C/C.F | 67 ± 2 | 257 ± 2 | loss of hydrogen fluoride |
| C=CCC(C)C=C.F | 74 ± 2 | 259 ± 2 | loss of hydrogen fluoride |
| C/C=C\C.C=C(C)F | 95 ± 2 | 271 ± 2 |  |
| C[C@@H]1[C@@H](C)C[C@]1(C)F | -6 ± 2 | 278 ± 3 |  |
| C[C@H](F)C1[C@H](C)[C@H]1C | 21 ± 2 | 347 ± 9 |  |
| C[C@H]1CC(F)C[C@@H]1C | -68 ± 2 | 384 ± 3 |  |
| C[C@@H]1CCC[C@H](F)C1 | -88 ± 2 | 424 ± 2 |  |
| C[C@@H]1CC[C@@](C)(F)C1 | -81 ± 2 | 424 ± 3 |  |

Start: NC(=O)SC=C=O

| product | reaction energy (kJ/mol) | barrier (kJ/mol) | kind |
|---|---|---|---|
| N=C=O.O=C1CS1 | 69 ± 2 | 188 ± 2 | loss of isocyanic acid |
| N=C(O)SC=C=O | 64 ± 2 | 206 ± 2 | [1,3] hydrogen shift |
| N=C=O.O=C=CS | 75 ± 2 | 225 ± 2 | loss of isocyanic acid |
| N=C=O.O=CC=S | 81 ± 2 | 274 ± 2 | loss of isocyanic acid |
| [NH2+]=c1occ([O-])s1 | 84 ± 2 | 293 ± 2 |  |

Start: C=NC(=C=CN)N(C)C

| product | reaction energy (kJ/mol) | barrier (kJ/mol) | kind |
|---|---|---|---|
| CN(C)C1=NC/C1=C/N | -82 ± 3 | 94 ± 3 | ring closure (ring of 4) |
| C=N[C-](/C=C/N)[N+](=C)C | 15 ± 3 | 128 ± 3 | [1,4] hydrogen shift |
| CN(C)C1=C=C[NH2+]C[N-]1 | 86 ± 3 | 130 ± 3 | ring closure (ring of 6) |
| CN(C)C1=C(C=N)N1C | 111 ± 3 | 234 ± 9 |  |